[R]C[Si](C)(C)Cl with ammonia: calculated barriers for 8 substituents R (electronic energies, gas phase; reactants and products apart; closed-shell steps only; lowest routes found; machine-learned potential, ±0.02 eV)

R = amino: C[Si](C)(Cl)CN.N → CN.C[Si](C)(N)Cl

R,barrier / eV,reaction energy / eV
cyanomethyl,2.38,-0.69
methoxy,2.43,-0.78
mercapto,2.49,-0.61
amino,2.51,-0.70
aminomethyl,2.55,-0.66
propargyl,2.55,-0.69
allyl,2.55,-0.67
methylthio,2.56,-0.61